[R]C1C(=O)NC(=O)C1CCl ([1,3] hydrogen shift): calculated barriers for 6 substituents R (gas phase, electronic energies; closed-shell steps only; lowest routes found; ±0.8 kcal/mol)

R = amino: N[C@H]1C(=O)NC(=O)[C@@H]1CCl → N[C@H]1C(=O)N=C(O)[C@@H]1CCl

barrier, reaction energy (kcal/mol)
R = methoxy, 56.1, +16.9
R = methoxycarbonyl, 57.6, +16.1
R = H, 55.5, +17.1
R = propargyl, 57.4, +19.6
R = acetoxy, 54.8, +16.4
R = amino, 55.2, +17.0